Ring closure (ring of 5), calculated reaction energy and barrier (electronic energies, gas phase; from a machine-learned potential)

reaction energy, barrier in eV
- C#CNC(=C)O → OC1=[NH+][C-]=CC1: 0.56 ± 0.02, 1.84 ± 0.02
- C=C=CC(CC)(CN)OC → C=C1[CH-]C(CC)(OC)C[NH2+]1: 0.82 ± 0.03, 1.31 ± 0.03
- CCC(N)C(=O)N=S → CCC1[NH2+]SN=C1[O-]: 0.04 ± 0.09, 0.19 ± 0.09
- C=CC(=S)C=N → [S-]C1=CC[NH+]=C1: 0.19 ± 0.02, 1.33 ± 0.09